[R]C1CCCC1=O: computed barriers for 9 substituents R (gas phase, electronic energies; closed-shell steps only; lowest routes found)

R = isopropyl: CC(C)C1CCCC1=O → C=CC/C(O)=C\C(C)C

barrier, reaction energy (kcal/mol)
- methylthio  90.0 ± 2.1  +29.5 ± 0.6
- methoxycarbonyl  89.6 ± 2.0  +23.7 ± 0.4
- isopropyl  96.4 ± 2.0  +29.9 ± 0.4
- oxiranyl  93.5 ± 2.0  +29.4 ± 0.4
- dimethylphosphino  92.3 ± 2.1  +26.9 ± 0.6
- methoxy  88.9 ± 2.0  +29.3 ± 0.3
- fluoro  91.6 ± 2.1  +29.5 ± 0.5
- chloro  90.8 ± 2.1  +28.8 ± 0.5
- bromo  92.2 ± 2.1  +31.0 ± 0.5